Calculated barriers (gas phase, no zero-point energy; relative to separate molecules)

Reactant: BC.O=C=CCl
Product: CBO/C=C/Cl
Barrier: 5.4 ± 0.4 kcal/mol

Reactant: BC.O=C=CCl
Product: BCC(=O)CCl
Barrier: 50.4 ± 0.4 kcal/mol

Reactant: BC.CC(=O)C=C=O
Product: CBC(C=O)C(C)=O
Barrier: 1.4 ± 0.6 kcal/mol

Reactant: BC.CC(=O)C=C=O
Product: CBC=C=O.CC=O
Barrier: 12.9 ± 0.6 kcal/mol

Reactant: BC.C=C=O
Product: C=COBC
Barrier: 6.5 ± 0.4 kcal/mol

Reactant: BC.C=C=O
Product: C#COBC.[H][H]
Barrier: 36.8 ± 0.4 kcal/mol

Reactant: C=P(C)(C)C.O=C=CCl
Product: CP1(C)(O/C=C/Cl)CC1
Barrier: 44.9 ± 0.6 kcal/mol

Reactant: C=P(C)(C)C.NC=C=O
Product: CP(C)(C)(C)NC=C=O
Barrier: 12.0 ± 0.6 kcal/mol

Reactant: C=P(C)(C)C.NC=C=O
Product: C=P(C)(C)CC(N)C=O
Barrier: 41.0 ± 2.1 kcal/mol

Reactant: C=P(C)(C)C.O=C=CC1CC1
Product: CP(C)(C)(C)OC#CC1CC1
Barrier: 9.1 ± 0.8 kcal/mol

Reactant: O=C=Cc1ccc([N+](=O)[O-])cc1.O=[N+]([O-])O
Product: O=C1ON(O)OC1c1ccc([N+](=O)[O-])cc1
Barrier: 34.8 ± 1.1 kcal/mol

Reactant: O=C=Cc1ccc([N+](=O)[O-])cc1.O=[N+]([O-])O
Product: O=C=CC1=CC=C([N+](=O)[O-])[C@@H]2ON(O)O[C@H]12
Barrier: 46.4 ± 1.1 kcal/mol

Reactant: O=C=Cc1ccc([N+](=O)[O-])cc1.O=[N+]([O-])O
Product: O=C=CC1=C[C@@H]2ON(O)O[C@]2([N+](=O)[O-])C=C1
Barrier: 50.6 ± 1.1 kcal/mol

Reactant: C=[N+](C)[O-].CC(C)(C)C=C=O
Product: C=NC.CC(C)(C)C1OC1=O
Barrier: 21.9 ± 2.1 kcal/mol